Lowest calculated barriers found (gas phase, electronic energies; products apart; from a machine-learned potential, ±3 kJ/mol)

reactant: CC(N)(N=N)/C(C#N)=N/NS
product: C/C(N)=C(/C#N)NNS.N#N
barrier: 55 kJ/mol
reaction energy: -209 kJ/mol

reactant: CC(N)(N=N)/C(C#N)=N/NS
product: CC(N)(N=N)C(=C=N)/N=N/S
barrier: 193 kJ/mol
reaction energy: 94 kJ/mol

reactant: CC(N)(N=N)/C(C#N)=N/NS
product: CC(N)(N=N)C(=C=NS)N=N
barrier: 254 kJ/mol
reaction energy: 121 kJ/mol